Lowest calculated barriers found (gas phase, electronic energies; relative to separate molecules; products apart, ions in contact)

Start: C=C(O)/C(OC)=C(/C)CC
- C/C=C(C)/C(OC)=C(\C)O: reaction energy -5.2 ± 0.4 kcal/mol, activation energy 39.3 ± 0.5 kcal/mol
- CC/C(C)=C(/OC)C(C)=O: reaction energy -12.6 ± 0.4 kcal/mol, activation energy 53.8 ± 0.4 kcal/mol
- C=O.CCC(C)=C=C(C)O: reaction energy 21.7 ± 0.4 kcal/mol, activation energy 63.6 ± 0.4 kcal/mol
- C=C(O)[C@]1(OC)[C@@H](C)[C@H]1C: reaction energy 5.9 ± 0.4 kcal/mol, activation energy 73.5 ± 0.5 kcal/mol
Start: C/C=C(/S)CCl.CN1C=CN1Cl
- C[C@H](C(=S)CCl)[C@H]1CN(Cl)N1C: reaction energy -31.7 ± 0.8 kcal/mol, activation energy 16.4 ± 0.8 kcal/mol
- CC1C(S)(CCl)N2C=C[N+]12C.[Cl-]: reaction energy -13.9 ± 0.8 kcal/mol, activation energy 42.6 ± 0.9 kcal/mol
Start: C/N=C(/O)CCl.S=C=C=CS
- CN(C(=O)CCl)C(S)C=C=S: reaction energy -34.8 ± 0.8 kcal/mol, activation energy 9.7 ± 0.8 kcal/mol
- C=NC(O)(CCl)C(=C=S)CS: reaction energy -21.1 ± 0.8 kcal/mol, activation energy 35.7 ± 0.8 kcal/mol
Start: FC(F)(F)OCCl.[CH2-][S+](C)C
- C[S+](C)CCOC(F)(F)F.[Cl-]: reaction energy -45.2 ± 0.8 kcal/mol, activation energy 43.2 ± 0.8 kcal/mol
Start: C=CC(=O)C(O)OC
- C=C[C@]1(O)O[C@H]1OC: reaction energy 19.1 ± 0.3 kcal/mol, activation energy 47.5 ± 0.3 kcal/mol
- C=CC(=O)C=O.CO: reaction energy 17.9 ± 0.3 kcal/mol, activation energy 53.3 ± 0.3 kcal/mol
- CC=C=O.COC=O: reaction energy 4.0 ± 0.3 kcal/mol, activation energy 57.8 ± 0.3 kcal/mol
- C=C[C]O.COC=O: reaction energy 53.0 ± 0.3 kcal/mol, activation energy 61.6 ± 0.3 kcal/mol
- C/C=C1\OCOC1O: reaction energy -4.0 ± 0.3 kcal/mol, activation energy 63.2 ± 0.4 kcal/mol
- C/C=C(/O)C(=O)OC: reaction energy -19.1 ± 0.3 kcal/mol, activation energy 63.8 ± 0.3 kcal/mol
- CO[C@H]1O[C@@H](C)C1=O: reaction energy 10.3 ± 0.3 kcal/mol, activation energy 75.1 ± 0.3 kcal/mol
- C=C=C(O)C(O)OC: reaction energy 25.4 ± 0.3 kcal/mol, activation energy 78.2 ± 0.3 kcal/mol
- C=C/C(O)=C(/O)OC: reaction energy 8.2 ± 0.3 kcal/mol, activation energy 79.2 ± 0.3 kcal/mol
Start: NOC(O)=C=C(CO)N=S
- NOC([O-])=C=C(CO)[NH+]=S: reaction energy -6.2 ± 2.1 kcal/mol, activation energy 16.1 ± 2.1 kcal/mol
- NOC#C/C(CO)=N\SO: reaction energy -4.4 ± 2.1 kcal/mol, activation energy 45.5 ± 2.1 kcal/mol
Start: CC#CC/[O+]=C(/C)O
- C/C=C1\C[O+]=C(C)O1: reaction energy -23.5 ± 0.3 kcal/mol, activation energy 23.6 ± 0.3 kcal/mol
- C=C=C(C)[OH+]C(C)=O: reaction energy 22.7 ± 0.3 kcal/mol, activation energy 33.2 ± 0.3 kcal/mol
Start: N/N=C(\N)C=O.SCC1=CCC1
- N=C(NN)[C@H](O)[C@@H]1CC/C1=C\S: reaction energy -12.3 ± 0.9 kcal/mol, activation energy 31.8 ± 1.0 kcal/mol
- N/N=C(\N)[C@H](O)[C@]1(CS)C=CC1: reaction energy -11.5 ± 0.8 kcal/mol, activation energy 35.0 ± 0.8 kcal/mol
- N=C(C=O)N(N)C1(CS)CCC1: reaction energy -10.0 ± 0.8 kcal/mol, activation energy 39.6 ± 0.8 kcal/mol
- N/N=C(\N)COC1CC=C1CS: reaction energy -4.5 ± 0.8 kcal/mol, activation energy 45.1 ± 0.8 kcal/mol
- N/C(C=O)=N\NC1(CS)CCC1: reaction energy -26.9 ± 0.8 kcal/mol, activation energy 60.2 ± 0.9 kcal/mol
Start: COC1=C(N)C(C)CO1
- C[C@H]1COC(=O)[C@@]1(C)N: reaction energy -39.2 ± 0.6 kcal/mol, activation energy 41.7 ± 2.1 kcal/mol
- COC(=O)[C@]1(N)C[C@H]1C: reaction energy -16.8 ± 0.7 kcal/mol, activation energy 44.2 ± 2.1 kcal/mol
- CCCOC(=C=N)OC: reaction energy 33.3 ± 0.6 kcal/mol, activation energy 109.8 ± 0.7 kcal/mol
Start: CCC(Br)[SiH2]C
- CCC[SiH](C)Br: reaction energy -36.7 ± 0.4 kcal/mol, activation energy 48.1 ± 0.5 kcal/mol
- Br.C/C=C/[SiH2]C: reaction energy 19.4 ± 0.5 kcal/mol, activation energy 51.6 ± 0.5 kcal/mol
- CCC(C)[SiH2]Br: reaction energy -23.5 ± 0.4 kcal/mol, activation energy 54.3 ± 0.5 kcal/mol
- C[SiH2]CC(C)Br: reaction energy -1.4 ± 0.4 kcal/mol, activation energy 59.7 ± 0.5 kcal/mol
- Br.CC/C=[SiH]/C: reaction energy 40.8 ± 0.5 kcal/mol, activation energy 67.3 ± 2.0 kcal/mol
Start: B/C=C(\C)C=C
- BC1CC=C1C: reaction energy 14.5 ± 0.4 kcal/mol, activation energy 45.6 ± 0.4 kcal/mol
- B=C/C(C)=C\C: reaction energy 14.8 ± 0.4 kcal/mol, activation energy 69.5 ± 0.4 kcal/mol
- B=C/C(C)=C/C: reaction energy 19.3 ± 0.4 kcal/mol, activation energy 93.9 ± 0.4 kcal/mol
Start: CC#CC(=O)CSC
- C=C(O)C#CC.C=S: reaction energy 35.2 ± 0.6 kcal/mol, activation energy 46.6 ± 0.6 kcal/mol
- C=C=C=C(O)CSC: reaction energy 18.6 ± 0.6 kcal/mol, activation energy 62.3 ± 0.6 kcal/mol
- CC=C=C1CSCO1: reaction energy 6.8 ± 0.6 kcal/mol, activation energy 64.5 ± 2.1 kcal/mol
- C/C=C1/CSCC1=O: reaction energy -30.7 ± 0.6 kcal/mol, activation energy 64.5 ± 2.1 kcal/mol
- CC#C/C(O)=C\SC: reaction energy 9.2 ± 0.6 kcal/mol, activation energy 65.2 ± 0.6 kcal/mol